Loss of ketene: 10 computed examples (gas phase, no zero-point energy; products apart; closed-shell steps only)

(barrier, reaction energy; kcal/mol)
- C=CCC(=C)O → C=C=O.C=CC: 44.2 ± 0.2, 15.8 ± 0.2
- C=C(O)C(/C=C/N)CC → C=C=O.CC/C=C\CN: 50.2 ± 0.6, 23.4 ± 0.6
- C=C(O)Cc1cccs1 → C=C1C=CCS1.C=C=O: 71.8 ± 0.7, 32.5 ± 0.6
- C/C=N\CC(C)=O → C=C=O.C=NCC: 72.2 ± 0.5, 28.9 ± 0.5
- C=C(O)CB(O)O → C=C=O.CB(O)O: 88.6 ± 0.5, 17.7 ± 0.5
- C=C(O)CC1CCC1 → C=C=O.CC1CCC1: 90.2 ± 0.3, 16.5 ± 0.3
- C=C(O)CC(C)=O → C=C=O.CC(C)=O: 91.3 ± 0.3, 17.0 ± 0.3
- C=C(O)CC1CO1 → C=C=O.CC1CO1: 93.5 ± 0.3, 17.8 ± 0.3
- C=C(O)CN(C)C → C=C=O.CN(C)C: 94.5 ± 0.5, 20.1 ± 0.5
- C=C(O)CCCl → C=C=O.CCCl: 94.8 ± 0.4, 16.0 ± 0.4